Calculated reactions, lowest barriers found (electronic energies, gas phase; products apart; closed-shell steps only)

reactant: CCOC#CO/C(F)=C\S
product: CCO/C=C1/OC(F)=CS1
barrier: 94 ± 3 kJ/mol
reaction energy: -221 ± 3 kJ/mol

reactant: CCOC#CO/C(F)=C\S
product: C=C.OC#CO/C(F)=C\S
barrier: 262 ± 3 kJ/mol
reaction energy: 80 ± 3 kJ/mol


reactant: C=CC(OC)C(=O)OCC
product: C/C=C\C(=O)OCC.C=O
barrier: 193 ± 2 kJ/mol
reaction energy: 21 ± 2 kJ/mol

reactant: C=CC(OC)C(=O)OCC
product: C/C=C/C(=O)OCC.C=O
barrier: 198 ± 2 kJ/mol
reaction energy: 14 ± 2 kJ/mol

reactant: C=CC(OC)C(=O)OCC
product: C=C.C=CC(OC)C(=O)O
barrier: 226 ± 2 kJ/mol
reaction energy: 77 ± 2 kJ/mol

reactant: C=CC(OC)C(=O)OCC
product: C=C/C(OC)=C(\O)OCC
barrier: 296 ± 2 kJ/mol
reaction energy: 95 ± 2 kJ/mol

reactant: C=CC(OC)C(=O)OCC
product: C=CC(=C=O)OC.CCO
barrier: 326 ± 2 kJ/mol
reaction energy: 189 ± 2 kJ/mol

reactant: C=CC(OC)C(=O)OCC
product: CO[C@@H]1C(=O)O[C@@H](C)[C@@H]1C
barrier: 402 ± 2 kJ/mol
reaction energy: -91 ± 2 kJ/mol


reactant: C/C=C(OCN)/C(C)=C\Cl
product: C=N.CCC(=O)/C(C)=C\Cl
barrier: 158 ± 3 kJ/mol
reaction energy: 29 ± 3 kJ/mol

reactant: C/C=C(OCN)/C(C)=C\Cl
product: C/C=C(O)/C(C)=C\Cl.C=N
barrier: 212 ± 3 kJ/mol
reaction energy: 64 ± 3 kJ/mol


reactant: CC(C)CC(=C=O)C(=S)N=O
product: CC(C)(O)CC(=C=O)C1=NS1
barrier: 225 ± 9 kJ/mol
reaction energy: -86 ± 9 kJ/mol

reactant: CC(C)CC(=C=O)C(=S)N=O
product: CC1CC(=O)/C(=C(\S)N=O)C1
barrier: 277 ± 3 kJ/mol
reaction energy: -51 ± 3 kJ/mol

reactant: CC(C)CC(=C=O)C(=S)N=O
product: CC(C)C1SC(N=O)=C1C=O
barrier: 298 ± 9 kJ/mol
reaction energy: 24 ± 9 kJ/mol

reactant: CC(C)CC(=C=O)C(=S)N=O
product: CC1CC(O)=C(C(=S)N=O)C1
barrier: 321 ± 9 kJ/mol
reaction energy: -56 ± 9 kJ/mol


reactant: C=C(N)N(C)C#CC
product: CC1=[C-][N+](C)=C(N)C1
barrier: 149 ± 2 kJ/mol
reaction energy: 17 ± 2 kJ/mol

reactant: C=C(N)N(C)C#CC
product: C=C([NH-])[N+](C)=C=CC
barrier: 217 ± 2 kJ/mol
reaction energy: 155 ± 2 kJ/mol

reactant: C=C(N)N(C)C#CC
product: C=C1NC(C)[C]N1C
barrier: 233 ± 2 kJ/mol
reaction energy: -18 ± 2 kJ/mol

reactant: C=C(N)N(C)C#CC
product: CC#CN(C)C(C)=N
barrier: 234 ± 2 kJ/mol
reaction energy: -47 ± 2 kJ/mol

reactant: C=C(N)N(C)C#CC
product: C=C=N.CC=C=NC
barrier: 236 ± 2 kJ/mol
reaction energy: 71 ± 2 kJ/mol


reactant: O=c1ccoc(C2CO2)c1
product: O=CCc1cc(=O)cco1
barrier: 220 ± 9 kJ/mol
reaction energy: -93 ± 2 kJ/mol

reactant: O=c1ccoc(C2CO2)c1
product: CC(=O)c1cc(=O)cco1
barrier: 268 ± 9 kJ/mol
reaction energy: -115 ± 2 kJ/mol

reactant: O=c1ccoc(C2CO2)c1
product: O=C/C=C1\CC(=O)C=CO1
barrier: 311 ± 9 kJ/mol
reaction energy: -56 ± 2 kJ/mol

reactant: O=c1ccoc(C2CO2)c1
product: C#C.O=C=CC(=O)C1CO1
barrier: 332 ± 2 kJ/mol
reaction energy: 224 ± 2 kJ/mol

reactant: O=c1ccoc(C2CO2)c1
product: C#CC1CO1.O=C=CC=O
barrier: 333 ± 2 kJ/mol
reaction energy: 250 ± 2 kJ/mol


reactant: CN1NCC(C)(N)C1=O
product: CC(=N)CNN(C)[C]O
barrier: 297 ± 3 kJ/mol
reaction energy: 219 ± 3 kJ/mol

reactant: CN1NCC(C)(N)C1=O
product: C=C1CNN(C)C1=O.N
barrier: 320 ± 3 kJ/mol
reaction energy: 81 ± 3 kJ/mol

reactant: CN1NCC(C)(N)C1=O
product: C/N=N/CC(C)(N)C=O
barrier: 379 ± 3 kJ/mol
reaction energy: 106 ± 3 kJ/mol


reactant: COC(=O)NC(C)O
product: CC=O.COC(=N)O
barrier: 141 ± 2 kJ/mol
reaction energy: 139 ± 2 kJ/mol

reactant: COC(=O)NC(C)O
product: CO/C(O)=N\C(C)O
barrier: 240 ± 2 kJ/mol
reaction energy: 101 ± 2 kJ/mol

reactant: COC(=O)NC(C)O
product: CC(O)N=C=O.CO
barrier: 246 ± 2 kJ/mol
reaction energy: 123 ± 2 kJ/mol

reactant: COC(=O)NC(C)O
product: C/C=N/C(=O)OC.O
barrier: 247 ± 2 kJ/mol
reaction energy: 98 ± 2 kJ/mol

reactant: COC(=O)NC(C)O
product: CC=O.COC(N)=O
barrier: 250 ± 2 kJ/mol
reaction energy: 65 ± 2 kJ/mol

reactant: COC(=O)NC(C)O
product: C=CNC(=O)OC.O
barrier: 287 ± 2 kJ/mol
reaction energy: 75 ± 2 kJ/mol